Computed reactions, easiest found (gas phase, electronic energies; products apart; closed-shell steps only)

**O=C(O)C[C@H]1O[C@H]1F**
  O=C(O)/C=C/C(O)F   Ea = 54.1 ± 0.6 kcal/mol, reaction energy -14.4 ± 0.6 kcal/mol
  O=C(O)/C=C\C(O)F   Ea = 61.5 ± 0.6 kcal/mol, reaction energy -12.7 ± 0.6 kcal/mol
  O=C(O)CCC(=O)F   Ea = 66.4 ± 2.1 kcal/mol, reaction energy -38.0 ± 0.6 kcal/mol
  C=CC(=O)O.O=CF   Ea = 69.6 ± 0.6 kcal/mol, reaction energy -6.4 ± 0.6 kcal/mol
  C[C@H]1O[C@H]1F.O=C=O   Ea = 76.0 ± 0.6 kcal/mol, reaction energy -6.4 ± 0.6 kcal/mol  (loss of carbon dioxide)
  O.O=C=C[C@H]1O[C@H]1F   Ea = 79.2 ± 0.6 kcal/mol, reaction energy +37.0 ± 0.6 kcal/mol  (loss of water)

* * *

**CC(=O)C[C@H]1O[C@@H]1c1ccc(N)cc1**
  CC(=O)CCC(=O)c1ccc(N)cc1   Ea = 65.0 ± 2.3 kcal/mol, reaction energy -29.5 ± 1.0 kcal/mol

* * *

**CC(C)(C)[C@H]1O[C@@H]1c1ccc(C#N)cc1**
  CC(C)(C)C(=O)Cc1ccc(C#N)cc1   Ea = 57.1 ± 2.3 kcal/mol, reaction energy -21.5 ± 1.1 kcal/mol
  CC(C)(C)CC(=O)c1ccc(C#N)cc1   Ea = 65.6 ± 2.3 kcal/mol, reaction energy -22.3 ± 1.1 kcal/mol